[R]C(=O)C=CC=C ([1,5] hydrogen shift): computed barriers for 8 substituents R (gas phase, no zero-point energy; lowest routes found; from a machine-learned potential)

R = ethyl: C=C/C=C\C(=O)CC → C=C=C/C=C(\O)CC

| R | barrier (eV) | reaction energy (eV) |
|---|---|---|
| methyl | 1.79 ± 0.01 | 0.84 ± 0.01 |
| trifluoromethoxy | 2.24 ± 0.03 | 1.44 ± 0.03 |
| chloromethyl | 1.79 ± 0.02 | 0.82 ± 0.02 |
| oxiranyl | 1.79 ± 0.02 | 0.80 ± 0.02 |
| 4-methylphenyl | 1.77 ± 0.02 | 0.85 ± 0.02 |
| ethyl | 1.85 ± 0.01 | 0.87 ± 0.01 |
| methoxycarbonyl | 1.72 ± 0.02 | 0.59 ± 0.02 |
| fluoro | 2.26 ± 0.02 | 1.45 ± 0.02 |